Calculated reactions, lowest barriers found (gas phase, no zero-point energy; relative to separate molecules; from a machine-learned potential, ±0.6 kcal/mol)

reactant: C=CC/C=C\C#N.F
product: CC(F)C/C=C\C#N
barrier: 44.9 kcal/mol
reaction energy: -17.7 kcal/mol

reactant: C=CC/C=C\C#N.F
product: C=CCC(F)CC#N
barrier: 47.2 kcal/mol
reaction energy: -13.0 kcal/mol

reactant: C=CC/C=C\C#N.F
product: N#C/C=C\CCCF
barrier: 49.9 kcal/mol
reaction energy: -12.8 kcal/mol